Calculated reactions, lowest barriers found (electronic energies, gas phase; relative to separate molecules; products apart, ions in contact; closed-shell steps only)

reactant: [O-]NCCF
product: C1CON1.[F-]
reaction energy: 2.3 ± 0.3 kcal/mol
barrier: 16.4 ± 0.4 kcal/mol

reactant: [O-]NCCF
product: ONC[CH-]F
reaction energy: 16.4 ± 0.4 kcal/mol
barrier: 18.0 ± 0.4 kcal/mol

reactant: [O-]NCCF
product: F.[CH2-]CN=O
reaction energy: 1.9 ± 0.4 kcal/mol
barrier: 32.1 ± 2.1 kcal/mol

reactant: [O-]NCCF
product: O[N-]CCF
reaction energy: 10.2 ± 0.3 kcal/mol
barrier: 32.7 ± 0.3 kcal/mol

reactant: [O-]NCCF
product: C=C.N=O.[F-]
reaction energy: 1.1 ± 2.1 kcal/mol
barrier: 33.1 ± 0.4 kcal/mol

reactant: S=C1CC2(S)SCC2=N1
product: S=C1CC(=S)C(CS)=N1
reaction energy: -12.1 ± 0.6 kcal/mol
barrier: 24.2 ± 2.1 kcal/mol

reactant: S=C1CC2(S)SCC2=N1
product: C=C(S)/N=C1/CSC1=S
reaction energy: 7.2 ± 0.6 kcal/mol
barrier: 45.5 ± 2.1 kcal/mol

reactant: S=C1CC2(S)SCC2=N1
product: C=C=NC(=S)CC(=S)S
reaction energy: 14.6 ± 0.6 kcal/mol
barrier: 46.3 ± 0.6 kcal/mol

reactant: S=C1CC2(S)SCC2=N1
product: SC1=N[C@@]23CS[C@]2(C1)S3
reaction energy: 3.4 ± 0.6 kcal/mol
barrier: 54.2 ± 0.6 kcal/mol

reactant: S=C1CC2(S)SCC2=N1
product: SSC1=NC2=C(C1)SC2
reaction energy: 8.5 ± 0.6 kcal/mol
barrier: 60.1 ± 0.7 kcal/mol

reactant: S=C1CC2(S)SCC2=N1
product: SC1=C2CSSC(=N2)C1
reaction energy: 54.5 ± 0.6 kcal/mol
barrier: 60.6 ± 2.1 kcal/mol

reactant: S=C1CC2(S)SCC2=N1
product: SC1=CC2(S)[S+]3CC32[N-]1
reaction energy: 3.4 ± 0.6 kcal/mol
barrier: 60.7 ± 0.6 kcal/mol

reactant: [O-]NCc1ccncc1
product: ONCC1=C=C[N-]C=C1
reaction energy: 7.5 ± 0.6 kcal/mol
barrier: 9.9 ± 0.6 kcal/mol

reactant: [O-]NCc1ccncc1
product: ONC=C1C=C[N-]C=C1
reaction energy: -7.2 ± 0.6 kcal/mol
barrier: 23.3 ± 0.6 kcal/mol

reactant: [O-]NCc1ccncc1
product: O[N-]Cc1ccncc1
reaction energy: 9.4 ± 0.6 kcal/mol
barrier: 32.7 ± 0.6 kcal/mol

reactant: [O-]NCc1ccncc1
product: C=N.[O-]c1ccncc1
reaction energy: -55.6 ± 0.6 kcal/mol
barrier: 39.8 ± 0.7 kcal/mol

reactant: CN(C)C1(N)CN1
product: CN(C)C(=N)CN
reaction energy: -21.9 ± 0.5 kcal/mol
barrier: 30.4 ± 0.5 kcal/mol

reactant: CN(C)C1(N)CN1
product: CN(C)C1=NC1.N
reaction energy: 15.9 ± 0.5 kcal/mol
barrier: 58.8 ± 0.5 kcal/mol

reactant: NCSN1CC1.O=C1ON2CC12
product: N[C@@H](SN1CC1)N1C[C@H]1C(=O)O
reaction energy: -63.2 ± 0.8 kcal/mol
barrier: 40.1 ± 2.2 kcal/mol

reactant: NCSN1CC1.O=C1ON2CC12
product: NCSN1CO[C@@]2(C1)ON1C[C@@H]12
reaction energy: -16.7 ± 0.8 kcal/mol
barrier: 77.7 ± 0.8 kcal/mol

reactant: C=C1ONC=C(S)C1=C
product: C=C([O-])C(=C)C(=[SH+])C=N
reaction energy: 4.0 ± 2.1 kcal/mol
barrier: 23.3 ± 0.6 kcal/mol

reactant: C=C1ONC=C(S)C1=C
product: C=C1C(=O)CC1(S)C=N
reaction energy: -31.3 ± 0.6 kcal/mol
barrier: 23.7 ± 0.7 kcal/mol

reactant: C=C1ONC=C(S)C1=C
product: C=C1O[NH+]=CC([S-])=C1C
reaction energy: 9.7 ± 0.7 kcal/mol
barrier: 36.9 ± 0.7 kcal/mol

reactant: C=C1ONC=C(S)C1=C
product: C=C1ON=CC(S)=C1C
reaction energy: -15.7 ± 0.6 kcal/mol
barrier: 63.3 ± 0.6 kcal/mol

reactant: CN[O-]
product: C=N.[OH-]
reaction energy: -35.2 ± 0.2 kcal/mol
barrier: 31.4 ± 0.3 kcal/mol

reactant: CN[O-]
product: C[N-]O
reaction energy: 12.4 ± 0.2 kcal/mol
barrier: 33.7 ± 0.2 kcal/mol

reactant: CN[O-]
product: CO[NH-]
reaction energy: 16.4 ± 0.2 kcal/mol
barrier: 74.7 ± 2.0 kcal/mol

reactant: C=C1CC(=O)CSN1
product: CC(=N)CC(=O)C=S
reaction energy: 3.9 ± 0.6 kcal/mol
barrier: 52.7 ± 0.6 kcal/mol

reactant: C=C1CC(=O)CSN1
product: C=C(O)CC(=C)N=S
reaction energy: 36.8 ± 2.1 kcal/mol
barrier: 53.9 ± 0.6 kcal/mol

reactant: C=C1CC(=O)CSN1
product: CC1=NSCC(=O)C1
reaction energy: -8.6 ± 0.6 kcal/mol
barrier: 56.6 ± 0.6 kcal/mol

reactant: C=C1CC(=O)CSN1
product: OC12C=C(C1)NSC2
reaction energy: 58.8 ± 0.6 kcal/mol
barrier: 86.2 ± 0.6 kcal/mol

reactant: Nc1ccc(CN[O-])cc1
product: NC1=CC2ONCC2=C[CH-]1
reaction energy: 14.6 ± 0.8 kcal/mol
barrier: 15.5 ± 0.7 kcal/mol

reactant: Nc1ccc(CN[O-])cc1
product: N=Cc1ccc(N)cc1.[OH-]
reaction energy: -40.9 ± 0.7 kcal/mol
barrier: 26.9 ± 0.7 kcal/mol

reactant: Nc1ccc(CN[O-])cc1
product: Nc1ccc(C[N-]O)cc1
reaction energy: 10.7 ± 0.7 kcal/mol
barrier: 35.0 ± 0.7 kcal/mol

reactant: Nc1ccc(CN[O-])cc1
product: C1NO1.Nc1cc[c-]cc1
reaction energy: 40.3 ± 0.7 kcal/mol
barrier: 57.8 ± 0.7 kcal/mol

reactant: C=NC(BN)C(=O)C(C)C
product: CC(C)C(=O)C1BNCN1
reaction energy: -7.5 ± 0.7 kcal/mol
barrier: 48.6 ± 0.7 kcal/mol

reactant: C=NC(BN)C(=O)C(C)C
product: C#N.CC(C)/C(O)=C/BN
reaction energy: 5.8 ± 0.7 kcal/mol
barrier: 50.2 ± 0.7 kcal/mol

reactant: C=NC(BN)C(=O)C(C)C
product: CC(C)C1OCN=C1BN
reaction energy: -6.0 ± 0.7 kcal/mol
barrier: 51.7 ± 0.7 kcal/mol

reactant: C=NC(BN)C(=O)C(C)C
product: C=N/C(BN)=C(/O)C(C)C
reaction energy: 7.0 ± 0.7 kcal/mol
barrier: 54.5 ± 0.7 kcal/mol

reactant: C=NC(BN)C(=O)C(C)C
product: C/N=C/BN.CC(C)=C=O
reaction energy: 29.2 ± 0.7 kcal/mol
barrier: 67.8 ± 0.7 kcal/mol

reactant: CCC(C)(F)SSN
product: C/C=C(/C)SSN.F
reaction energy: 16.7 ± 0.6 kcal/mol
barrier: 47.1 ± 0.6 kcal/mol

reactant: CCC(C)(F)SSN
product: C/C=C(/C)F.NSS
reaction energy: 25.0 ± 0.6 kcal/mol
barrier: 63.6 ± 0.6 kcal/mol

reactant: CCC(C)(F)SSN
product: C=C(CC)SSN.F
reaction energy: 16.7 ± 0.6 kcal/mol
barrier: 64.0 ± 0.6 kcal/mol

reactant: COC(=O)/C(O)=C(\O)F
product: CO/C(O)=C(\O)C(=O)F
reaction energy: 1.4 ± 0.6 kcal/mol
barrier: 5.2 ± 0.6 kcal/mol

reactant: COC(=O)/C(O)=C(\O)F
product: COC(=O)C(O)=C=O.F
reaction energy: 18.8 ± 0.6 kcal/mol
barrier: 58.6 ± 0.6 kcal/mol

reactant: COC(=O)/C(O)=C(\O)F
product: COC(=O)C(O)C(=O)F
reaction energy: -11.7 ± 0.7 kcal/mol
barrier: 60.0 ± 0.6 kcal/mol

reactant: COC(=O)/C(O)=C(\O)F
product: CO[C@@]1(O)O[C@@H]1C(=O)F
reaction energy: 18.1 ± 0.7 kcal/mol
barrier: 72.4 ± 0.7 kcal/mol